Computed reactions, easiest found (gas phase, no zero-point energy; products apart; ±3 kJ/mol)

reaction, barrier, reaction energy (kJ/mol)
C=CC(O)N=C=CCO>>C=CC=O.N#CCCO,98,-76
C=CC(O)N=C=CCO>>C=C/C=N/C#CCO.O,259,+82
C=CC(O)N=C=CCO>>C=C=NC(O)C=C.C=O,278,+78